Lowest calculated barriers found (gas phase, electronic energies; products apart; from a machine-learned potential)

product, reaction energy, barrier (kJ/mol)

Start: C=C/N=C/NC
CNC1CC=N1	73 ± 2	167 ± 2
C=CN/C=N/C	5 ± 2	197 ± 2
C/C=N\[C]NC	114 ± 2	207 ± 2


Start: C/C=C1\C(=O)CCCC1F
C=CC1=C(O)CCCC1F	27 ± 3	153 ± 3
C/C=C1/C=CCCC1=O.F	38 ± 3	252 ± 3
C/C=C1\C(O)=CCCC1F	37 ± 3	287 ± 3
C=CC(F)/C(=C/C)C(=C)O	144 ± 3	345 ± 3
CC[C@@]12C(=O)[C@@H]1CC[C@H]2F	103 ± 3	358 ± 9
C=CCC(F)/C(C=O)=C/C	104 ± 3	364 ± 3
C=CC(=C=O)C(F)CCC	101 ± 3	382 ± 3